Isomers by computed energy, eV (gas phase, no zero-point energy; best shapes found)

| isomer | energy |
|---|---|
| FC[C@@]1(Br)P=C[C@H]1F | 0.00 |
| FCC1=C(F)C(Br)P1 | 0.02 ± 0.02 |
| FC[C@@]1(Br)P=C[C@@H]1F | 0.04 ± 0.02 |
| FCC1(Br)PC=C1F | 0.05 ± 0.02 |
| FC/C(Br)=C(/F)C=P | 0.26 ± 0.02 |
| FCC1(PBr)C=C1F | 1.12 ± 0.02 |

| isomer | energy |
|---|---|
| C=C[Si](C)(O)BO | 0.00 |
| C[C@@H]1OB[Si@@]1(C)O | 0.48 ± 0.02 |
| BOC(C)[Si](C)=O | 0.99 ± 0.02 |
| CCOB[Si](C)=O | 1.01 ± 0.02 |

| isomer | energy |
|---|---|
| CC(C)C(=O)[C@@H](O)[C@@H]1CO1 | 0.00 |
| C/C=C(/OC)C(O)CC=O | 0.12 ± 0.02 |
| CO/C(=C/O)C(C)CC=O | 0.20 ± 0.02 |
| C/C=C(/OC)[C@@H](O)[C@@H]1CO1 | 1.07 ± 0.02 |
| CC[C@@]1(OC)O[C@H]1[C@@H]1CO1 | 1.42 ± 0.02 |
| [CH2-]/[O+]=C\C(O)/C(=C\C)OC | 3.00 ± 0.02 |

| isomer | energy |
|---|---|
| C=C(C)O[SiH2]O | 0.00 |
| CC(=O)C[SiH2]O | 0.44 ± 0.02 |
| C/C(O)=C/[SiH2]O | 0.90 ± 0.02 |
| C=C(O)C[SiH2]O | 1.01 ± 0.02 |

| isomer | energy |
|---|---|
| OCc1ccccc1O | 0.00 |
| O=C1C=CC=CC1CO | 0.89 ± 0.02 |
| O=C1C=CC[C@@H]2OC[C@H]12 | 1.52 ± 0.02 |

| isomer | energy |
|---|---|
| O=C1C[C@@H]2C=C[C@H]1SC2 | 0.00 |
| CSC1=CC=CCC1=O | 0.39 ± 0.03 |
| CSC1C=CC=CC1=O | 0.43 ± 0.03 |
| CS/C=C\C=C/C=C=O | 1.48 ± 0.03 |
| C/[S+]=C1/CC=CC=C1[O-] | 1.71 ± 0.09 |